Computed reactions, easiest found (gas phase, electronic energies; reactants and products apart; closed-shell steps only; from a machine-learned potential)

From CO[C@@H]1CC(=O)[C@@H](OC)CO1

| product | reaction energy (kcal/mol) | barrier (kcal/mol) | kind |
|---|---|---|---|
| C=O.COC1CC(O)=CCO1 | +20.4 ± 0.4 | 58.6 ± 0.4 | loss of formaldehyde |
| CO[C@@H]1C=C(O)[C@@H](OC)CO1 | +10.2 ± 0.4 | 70.9 ± 0.4 | [1,3] hydrogen shift |
| C=C(OC)C(=O)CC(O)OC | +4.8 ± 0.5 | 72.6 ± 0.5 |  |
| COCC(OC)C(=O)CC=O | +10.1 ± 0.4 | 82.5 ± 0.5 |  |
| COC(=C=O)COC(C)OC | +32.9 ± 0.4 | 84.1 ± 0.5 |  |
| C.COC1CC(=O)C(=O)CO1 | +5.6 ± 0.5 | 90.7 ± 2.0 | loss of methane |
| C.COC1COC(=O)CC1=O | -9.7 ± 0.4 | 91.4 ± 2.0 | loss of methane |
| COC(=O)CC(=O)C(C)OC | -19.5 ± 0.4 | 96.6 ± 0.5 |  |

From CO.N#CCC(F)(F)F

| product | reaction energy (kcal/mol) | barrier (kcal/mol) | kind |
|---|---|---|---|
| CO.N=C=CC(F)(F)F | +24.3 ± 0.6 | 42.7 ± 0.6 |  |
| COC(=N)CC(F)(F)F | -15.4 ± 0.6 | 51.3 ± 0.6 | addition |
| C/N=C(\O)CC(F)(F)F | -17.3 ± 0.6 | 78.2 ± 0.6 |  |
| N=C(CO)CC(F)(F)F | -12.8 ± 0.6 | 95.4 ± 2.1 | addition |

From C=C(CCO)C1CO1

| product | reaction energy (kcal/mol) | barrier (kcal/mol) | kind |
|---|---|---|---|
| C=C(C)C1CO1.C=O | +19.4 ± 0.3 | 44.2 ± 0.3 | loss of formaldehyde |
| C=C1CCOC1CO | -19.2 ± 0.3 | 48.2 ± 0.3 |  |
| C=C(CC=O)CCO | -20.6 ± 0.3 | 51.9 ± 2.0 |  |
| OCCC1=CCOC1 | -19.0 ± 0.3 | 53.9 ± 2.0 | [1,3] shift of a group |
| C=C1CCOCC1O | -23.5 ± 0.3 | 54.5 ± 0.3 |  |
| C/C(=C\C=O)CCO | -24.7 ± 0.3 | 65.2 ± 2.0 |  |
| C=C(CCO)C(C)=O | -28.8 ± 0.3 | 65.4 ± 2.0 |  |
| C[C@@]1([C@@H]2CO2)CCO1 | +5.1 ± 0.3 | 68.3 ± 0.3 |  |
| C=CC(=C)C1CO1.O | +10.1 ± 0.3 | 68.7 ± 0.3 | loss of water |

From N#CCCC(=O)O.P

| product | reaction energy (kcal/mol) | barrier (kcal/mol) | kind |
|---|---|---|---|
| N=C(P)CCC(=O)O | -6.3 ± 0.6 | 53.4 ± 0.6 | addition |
| N#CCCC(=O)P.O | +10.8 ± 0.6 | 67.0 ± 0.6 |  |
| N#CCCC(O)OP | -2.0 ± 0.6 | 70.4 ± 0.6 | addition |
| N#CCCC=O.OP | +11.6 ± 0.6 | 76.9 ± 0.6 |  |
| N#CCCC(=O)OP.[H][H] | +10.5 ± 0.6 | 77.5 ± 0.6 |  |

From N#CCB(O)O

| product | reaction energy (kcal/mol) | barrier (kcal/mol) | kind |
|---|---|---|---|
| C=C=NB(O)O | +13.0 ± 0.4 | 55.5 ± 0.4 | [1,3] shift of a group |
| C=C=N.O=BO | +55.5 ± 0.4 | 57.5 ± 0.4 |  |
| CC#N.O=BO | +27.6 ± 0.4 | 74.8 ± 0.4 |  |
| N=C=CB(O)O | +23.7 ± 0.4 | 88.9 ± 0.4 |  |

From C=P.CS(=O)(=O)CC#N

| product | reaction energy (kcal/mol) | barrier (kcal/mol) | kind |
|---|---|---|---|
| CPN=C=CS(C)(=O)=O | -15.0 ± 0.6 | 25.0 ± 0.6 | addition |
| CS(=O)(=O)C=C=NCP | +1.7 ± 0.6 | 37.2 ± 0.6 | addition |
| C=S(=O)(CC#N)OPC | +10.8 ± 0.7 | 40.1 ± 0.7 | addition |
| CS(=O)(=CC#N)OCP | +22.8 ± 0.6 | 48.2 ± 0.6 | addition |
| C=PO[SH](C)(=O)CC#N | +31.0 ± 0.6 | 56.8 ± 0.6 | addition |

From [SiH3]C1(CS)CSC1

| product | reaction energy (kcal/mol) | barrier (kcal/mol) | kind |
|---|---|---|---|
| C=C(CS)CS[SiH3] | -17.4 ± 0.5 | 60.2 ± 0.5 |  |
| CSC/C([SiH3])=C/S | -1.6 ± 0.5 | 69.6 ± 0.5 |  |
| [SiH3]SCC1CSC1 | -16.5 ± 0.5 | 70.6 ± 0.5 |  |

From C#[N+][O-].N#CCCO

| product | reaction energy (kcal/mol) | barrier (kcal/mol) | kind |
|---|---|---|---|
| OCCc1ncno1 | -55.2 ± 0.6 | 14.4 ± 0.6 | [3+2] cycloaddition |
| N#CCCO/C=N\O | -26.2 ± 0.6 | 26.4 ± 0.6 | addition |
| N#CCCO.[C-]#[N+]O | +14.7 ± 0.6 | 49.5 ± 0.6 | hydrogen shift, carried by another molecule |
| N=C(C#[N+][O-])CCO | -10.2 ± 0.6 | 49.7 ± 0.6 | addition |
| C#N.N#CCC[OH+][O-] | +53.6 ± 0.6 | 63.4 ± 0.6 | substitution at oxygen |

From CCN(N)CF.S=C1CCO1

| product | reaction energy (kcal/mol) | barrier (kcal/mol) | kind |
|---|---|---|---|
| CCOC(=S)NN(CC)CF | -29.2 ± 0.8 | 65.8 ± 0.8 |  |

From NCC(=S)CO.OCCC1=CO1

| product | reaction energy (kcal/mol) | barrier (kcal/mol) | kind |
|---|---|---|---|
| NCC(=S)CO/C(=C\O)CCO | -77.0 ± 0.8 | -1.1 ± 2.2 |  |
| N[C@@H](C(=S)CO)[C@H](C=O)CCO | -92.2 ± 0.8 | 5.7 ± 2.2 |  |

From C#CCC#N.CO

| product | reaction energy (kcal/mol) | barrier (kcal/mol) | kind |
|---|---|---|---|
| C=C(CC#N)OC | -38.9 ± 0.5 | 44.7 ± 0.5 | addition |
| CO/C=C/CC#N | -35.7 ± 0.5 | 45.2 ± 0.5 | addition |
| C#CCC(=N)OC | -17.4 ± 0.5 | 50.7 ± 0.5 | addition |
| C=C(CO)CC#N | -43.3 ± 0.5 | 61.0 ± 0.5 | addition |
| C/C=C(\O)CC#N | -49.5 ± 0.5 | 71.4 ± 0.5 |  |
| CO/C=C\CC#N | -34.7 ± 0.5 | 76.3 ± 0.5 | addition |

From C[C@@H]1C(=N)N[C@]1(N)O

| product | reaction energy (kcal/mol) | barrier (kcal/mol) | kind |
|---|---|---|---|
| CC(C(=N)N)C(N)=O | -28.7 ± 0.6 | 24.6 ± 0.6 |  |
| CC(C(=N)N)C(=N)O | -14.1 ± 0.6 | 34.2 ± 0.6 |  |
| C/C=C(\N)NC(N)=O | -22.2 ± 0.6 | 46.0 ± 0.6 |  |
| CCC(=N)NC(N)=O | -29.5 ± 0.6 | 47.2 ± 0.6 |  |
| CC1C(=N)N=C1N.O | +14.1 ± 0.6 | 52.4 ± 0.6 | loss of water |
| CC1C(=N)NC1=N.O | +9.9 ± 0.6 | 52.9 ± 0.6 | loss of water |